NC(=O)[SiH2]Cl with 10 partners: lowest calculated barriers found (electronic energies, gas phase; relative to separate molecules; products apart, ions in contact; from a machine-learned potential)

| partner | products | barrier (kcal/mol) | reaction energy (kcal/mol) |
|---|---|---|---|
| ammonia | NC(=O)[SiH2][NH3+].[Cl-] | 9.2 ± 0.4 | +6.5 ± 0.4 |
| ozone | NC(=O)OOO[SiH2]Cl | 10.0 ± 0.7 | -79.4 ± 0.6 |
| formonitrile oxide | NC1([SiH2]Cl)OC=NO1 | 16.0 ± 0.6 | -20.5 ± 0.6 |
| phosphaethene | CPOC(=N)[SiH2]Cl | 18.8 ± 0.5 | -23.2 ± 0.5 |
| isoprene | C/C=C(/C)C[SiH](Cl)C(N)=O | 25.7 ± 0.7 | -33.4 ± 0.7 |
| hydrogen cyanide | N=COC(=N)[SiH2]Cl | 29.8 ± 0.5 | +7.5 ± 0.5 |
| imidazole | NC(=O)[Si@H](Cl)[C@H]1C=NCN1 | 32.2 ± 0.8 | -1.9 ± 0.7 |
| methyl hydroperoxide | COO[SiH](Cl)C(N)=O.[H][H] | 35.3 ± 0.6 | -18.8 ± 0.6 |
| hydrazine | NNC(N)(O)[SiH2]Cl | 39.1 ± 0.5 | -0.6 ± 0.5 |
| aniline | NC(=O)[Si@H](Cl)[C@@H]1C=C[C@@H](N)C=C1 | 40.4 ± 0.8 | +5.2 ± 0.9 |